Calculated relative energies of isomers, kcal/mol (gas phase, no zero-point energy; best shapes found; from a machine-learned potential)

| isomer | energy |
|---|---|
| C/N=C\C1CNCO1 | 0 |
| C=N/C=C/CNCO | 5 ± 1 |
| C=N/C=C\CNCO | 6 ± 1 |
| C=NCC(O)/C=N\C | 7 ± 1 |
| C=NCOC/C=N\C | 16 ± 1 |

| isomer | energy |
|---|---|
| C=C/C(N)=N\C(=C)C | 0 |
| C=C1C(N)=NC1(C)C | 4 ± 1 |
| C=C=C(N)N=C(C)C | 21 ± 1 |
| C=C=C(N)NC(=C)C | 27 ± 1 |

| isomer | energy |
|---|---|
| CC1(Cl)OCC=C1F | 0 |
| CC1=C(F)C(Cl)CO1 | 2 ± 1 |
| FC1=CCOC1CCl | 7 ± 1 |
| C=C(Cl)/C(F)=C\CO | 16 ± 1 |

| isomer | energy |
|---|---|
| CCC#CCNC=O | 0 |
| CC=C=C(C=O)CN | 9 ± 1 |
| CC=C=C1CNC1O | 27 ± 1 |

| isomer | energy |
|---|---|
| CC(C)(C)/[O+]=C/COC(F)(F)F | 0 |
| CC(C)C/[O+]=C/COC(F)(F)F | 10 ± 1 |
| CC(C)(C)O[C]C[OH+]C(F)(F)F | 64 ± 1 |

| isomer | energy |
|---|---|
| C=C1C(C(C)=O)=C(C)C1C | 0 |
| C=C=C(C(C)=O)/C(C)=C/C | 9 ± 1 |
| C=C=C1C(=C)[C@@H](C)O[C@@H]1C | 14 ± 1 |

| isomer | energy |
|---|---|
| O=C1OCO[C@@H](O)[C@@H]1S | 0 |
| O=C(S)[C@@H]1OCO[C@H]1O | 8 ± 1 |
| OC(=S)[C@@H]1OCO[C@H]1O | 12 ± 1 |
| O=C(S)/C(=C\O)OCO | 16 ± 1 |
| O=CC(OCO)C(=O)S | 17 ± 1 |
| O/C(S)=C1/OCOC1O | 26 ± 1 |
| O=COCO/C=C(/O)S | 26 ± 1 |

| isomer | energy |
|---|---|
| CCC(/C=N/C)OC | 0 |
| C/N=C/C(C)COC | 1 ± 1 |
| CC/C(=C\NC)OC | 4 ± 1 |

| isomer | energy |
|---|---|
| CCC1=CC(CC)CC1 | 0 |
| C=C1CCC(CCC)C1 | 3 ± 1 |
| C=C(CC)C/C=C/CC | 18 ± 1 |
| CC[C@@H]1C[C@@]2(CC)C[C@@H]12 | 29 ± 1 |

| isomer | energy |
|---|---|
| CC(=O)/C(C)=N\NCS | 0 |
| CC(=[N+]=[N-])C(C)OCS | 21 ± 1 |
| C/C(N=N)=C(\C)OCS | 24 ± 1 |
| CC(=[N+]=N)C(C)OC[S-] | 64 ± 2 |